Isomers by computed energy, kcal/mol (gas phase, electronic energies; best shapes found; from a machine-learned potential, ±0.6 kcal/mol)

isomer,energy
CC(=C=O)C=P,0.0
CC(=O)C#CP,11.6
CC1=C(P)C1=O,19.5
CC1=C(O)C1=P,31.7

isomer,energy
C[C@H]1CO[C@@H](NN)S1,0.0
CC(CO)S/C=N\N,2.5
CC(CO)S/C=N/N,4.7
CC(S)CO/C=N/N,7.6
C=CCOC(S)NN,24.2